Computed reactions and their energies (electronic energies, gas phase; relative to the pair in contact; products in contact; ±2 kJ/mol)

reaction, reaction energy (kJ/mol)
C/N=C/CF.C=[NH2+] -> C/[NH+]=C/CF.C=N | -5
C/C=N\C.C[O-] -> CO.[CH2-]/N=C\C | 22
C/C=N\C.C[O-] -> C/N=C\OC.[CH3-] | 173
C/C=N\C.C[O-] -> COC.[CH-]=NC | 158
C=CCCN=C.C[O-] -> C=CC[CH-]N=C.CO | 25
C=CCCN=C.C[O-] -> CO.[CH-]=CCCN=C | 60
C=CCCN=C.C[O-] -> C=NCCOC.[CH-]=C | 156